Calculated reaction path (gas phase, electronic energies; from a machine-learned potential, ±0.5 kcal/mol)

CC(=O)CCN.[F-] → C=C([O-])CCN.F (hydrogen transfer between molecules)

Start (Å)
C -0.68 -1.16 0.83
N -0.53 -1.89 -0.41
C 0.35 -0.04 1.13
C -0.01 1.29 0.50
C 0.65 1.64 -0.79
O -0.84 2.00 1.04
H -0.64 -1.87 1.66
H -1.68 -0.71 0.86
H -0.56 -1.27 -1.25
H 0.38 -2.33 -0.43
H 0.37 0.13 2.21
H 1.34 -0.38 0.81
H 0.40 2.65 -1.08
H 1.73 1.51 -0.71
H 0.29 0.91 -1.57
F -0.38 -0.31 -2.57

Saddle point (Å), 4.4 kcal/mol above the start
C -0.67 -1.17 0.93
N -0.62 -1.83 -0.37
C 0.35 -0.04 1.14
C -0.05 1.24 0.41
C 0.73 1.60 -0.75
O -1.07 1.81 0.80
H -0.53 -1.93 1.70
H -1.66 -0.74 1.06
H -0.70 -1.15 -1.13
H 0.31 -2.23 -0.50
H 0.39 0.21 2.21
H 1.34 -0.39 0.84
H 0.57 2.62 -1.08
H 1.77 1.31 -0.70
H 0.21 0.78 -1.75
F -0.20 0.09 -2.58

Product (Å), 2.5 kcal/mol from the start
C -0.83 -1.09 1.06
N -1.21 -1.54 -0.28
C 0.29 -0.05 1.09
C -0.03 1.14 0.17
C 1.01 1.60 -0.64
O -1.22 1.55 0.18
H -0.54 -1.96 1.66
H -1.72 -0.65 1.52
H -1.59 -0.73 -0.75
H -0.37 -1.75 -0.81
H 0.41 0.32 2.11
H 1.24 -0.51 0.79
H 0.86 2.53 -1.18
H 2.03 1.33 -0.38
H 0.91 0.35 -1.83
F 0.94 -0.38 -2.50

Changing bonds at start, saddle and product (Å; atoms numbered as listed): C5–H15 1.12, 1.39, 1.73; H15–F16 1.71, 1.16, 0.99